[R]CC[Se](C)=O ([1,3] shift of a group): calculated barriers against R (gas phase, electronic energies; closed-shell steps only; lowest routes found; ±0.5 kcal/mol)

R = methylthio: CSCC[Se](C)=O → [CH2-][Se+](C)OCSC

barrier, kcal/mol
C[Se](=O)CCN → [CH2-][Se+](C)OCN: 71.4
CN(C)CC[Se](C)=O → [CH2-][Se+](C)OCN(C)C: 65.5
CCCC[Se](C)=O → [CH2-][Se+](C)OCCC: 86.1
CSCC[Se](C)=O → [CH2-][Se+](C)OCSC: 80.1
CCC[Se](C)=O → [CH2-][Se+](C)OCC: 85.0
C[Se](=O)CCF → [CH2-][Se+](C)OCF: 85.8
C[Se](=O)CCC(F)F → [CH2-][Se+](C)OCC(F)F: 86.0
CC(C)CC[Se](C)=O → [CH2-][Se+](C)OCC(C)C: 86.0
C[Se](=O)CCOC(F)(F)F → [CH2-][Se+](C)OCOC(F)(F)F: 86.0
C[Se](=O)CCCF → [CH2-][Se+](C)OCCF: 85.6